[1,3] hydrogen shift, calculated reaction energy and barrier (gas phase, electronic energies; closed-shell steps only; ±2 kJ/mol)

(reaction energy, barrier; kJ/mol)
NC(=C=CO)CO → N=C(/C=C\O)CO: -95, 208
C=C(PN)SCCC → C=C([P-]N)[SH+]CCC: 229, 237
CCC(=N)CC(C)=N → CC/C(N)=C/C(C)=N: -31, 244
CNC1CP1C → C[NH2+]C1[CH-]P1C: 240, 268
CC1=CC(=O)SC(Cl)C1 → CC1=C=C(O)SC(Cl)C1: 205, 294
CCC(=O)C1NO1 → CC/C(O)=C1/NO1: 101, 305
CC1(Cl)OC(=N)CC1=C=O → CC1(Cl)OC(N)=CC1=C=O: 30, 310
CC(=O)n1[nH]cc(S)c1=O → CC(=O)N1NCC(=S)C1=O: 67, 310
CC(=N)C(=O)C(N)F → CC(=N)/C(O)=C(/N)F: 14, 329
NC1=N[C@H](Br)C[C@@H]1Cl → NC1=C(Cl)CC(Br)N1: 42, 361